Calculated barriers (electronic energies, gas phase; relative to separate molecules; closed-shell steps only)

Start: CN1CC(=O)[C@@H](Cl)[C@H](N)C1
→ CN(CC=N)C/C(O)=C\Cl: barrier 2.23 ± 0.03 eV
→ C=NC[C@@H](N)[C@H](Cl)C(=C)O: barrier 2.56 ± 0.03 eV
→ CN1CC(=O)C=C(N)C1.Cl: barrier 2.75 ± 0.03 eV  (loss of hydrogen chloride)
→ CN(/C=C\N)C/C(O)=C/Cl: barrier 2.88 ± 0.03 eV
→ CN(C/C=C\Cl)CC(N)=O: barrier 3.02 ± 0.03 eV
→ CN(C)CC(=O)C(Cl)C=N: barrier 4.64 ± 0.03 eV

---

Start: C=C(CO)C(F)NO
→ C=C(/C=N\O)CO.F: barrier 1.80 ± 0.03 eV  (loss of hydrogen fluoride)
→ C=C(/C=N/O)CO.F: barrier 1.94 ± 0.02 eV  (loss of hydrogen fluoride)
→ C=C(CO)C(=N)F.O: barrier 2.89 ± 0.02 eV  (loss of water)
→ C[C@@]1(CO)ON[C@@H]1F: barrier 2.91 ± 0.02 eV
→ C[C@@]1([C@@H](F)NO)CO1: barrier 3.03 ± 0.03 eV
→ OCC1(CO)NC1F: barrier 3.16 ± 0.09 eV

---

Start: C1=C2CC2OO1.NC#CC=O
→ N=C=C(C=O)[C@@]12COO[C@@H]1C2: barrier 0.43 ± 0.04 eV  (addition)

---

Start: C=C1CC=C(CCC)C(=O)O1
→ CCCC(=C=O)C1CC(=O)C1: barrier 2.64 ± 0.02 eV  ([3,3] sigmatropic shift)
→ C=C1CCC2(CCC2)C(=O)O1: barrier 2.99 ± 0.09 eV
→ C=C(O)/C=C\C(=C=O)CCC: barrier 3.24 ± 0.02 eV

---

Start: C=C1OCNC(=S)C1=O
→ C=C1OCN=C(S)C1=O: barrier 1.60 ± 0.03 eV  ([1,3] hydrogen shift)
→ C=[NH+]C1([S-])OC(=C)C1=O: barrier 2.52 ± 0.03 eV  ([1,3] shift of a group)
→ C=NC(=S)C(=O)C(C)=O: barrier 2.73 ± 0.03 eV
→ C=NC(=S)C(=O)C(=C)O: barrier 3.14 ± 0.03 eV
→ C#CC(=O)C(=S)NCO: barrier 3.64 ± 0.03 eV
→ C=C1OCN2C(=S)C12O: barrier 3.82 ± 0.03 eV
→ C=C(OC=N)C(O)=C=S: barrier 4.10 ± 0.03 eV

---

Start: CN1CNCSC1=O
→ C=NCN(C)C(=O)S: barrier 1.95 ± 0.02 eV
→ C=NCNC.O=C=S: barrier 2.70 ± 0.02 eV
→ CN(C=O)CNC=S: barrier 3.40 ± 0.02 eV